Isomers by computed energy, kcal/mol (electronic energies, gas phase; best shapes found; ±0.5 kcal/mol)

C/C(=C\C=N)NCCl  0
C/C(CC=N)=N\CCl  5
CC1(NCCl)CC=N1  17

C/C(=C\C=O)c1ccncc1  0
C1=CC(c2ccncc2)CO1  4
O=C[C@@H]1C[C@@H]1c1ccncc1  9
c1cc([C@@H]2[C@@H]3CO[C@@H]32)ccn1  38

C=C/C(C)=N\C  0
C=CC(=C)NC  1
CN=C1CCC1  5
CNC1=CCC1  10

O=CC1COC=C(C(=O)O)C1  0
C=C(CC(C=O)C=O)C(=O)O  9
C=C(CO/C=C\C=O)C(=O)O  23